[1,4] hydrogen shift, calculated barrier and reaction energy (gas phase, electronic energies; closed-shell steps only)

barrier, reaction energy in kcal/mol
- CN1C=N/C(=C\O)C1(C)F → CN1C=[NH+]/C(=C\[O-])C1(C)F: 24.9 ± 0.7, 14.3 ± 0.8
- C=C(SCC)/C(O)=C/C → C/C=C(\O)[C-](C)/[S+]=C/C: 73.2 ± 2.1, 31.2 ± 0.6
- C=C(N)/C(=C\C)N/N=C(/N)O → C=C([NH-])/C(CC)=[NH+]/N=C(/N)O: 52.2 ± 0.8, 37.4 ± 0.8
- C=C(SCC)/C(O)=C/C → C/C=C([O-])/C(C)=[S+]\CC: 46.5 ± 0.6, 29.5 ± 0.6
- N=C1CCCN1N → NC1=[N+](N)[CH-]CC1: 88.7 ± 0.5, 46.5 ± 0.5
- [O-]C1=C=C[NH+]=C1S → OC1=C=CNC1=S: 6.5 ± 0.5, -12.4 ± 2.1